Lowest calculated barriers found (gas phase, no zero-point energy; reactants and products apart; closed-shell steps only)

reactant: CC(C)ON.CC1=CCBO1
product: CC(C)ONC1(C)CCBO1
barrier: 53.9 ± 0.8 kcal/mol
reaction energy: -22.8 ± 0.8 kcal/mol

reactant: CC(C)ON.CC1=CCBO1
product: CC(C)ON[C@@H]1CBO[C@H]1C
barrier: 68.3 ± 0.8 kcal/mol
reaction energy: -19.0 ± 0.8 kcal/mol


reactant: CCCOCC(C)OC
product: C/C=C/OCCC.CO
barrier: 74.2 ± 0.4 kcal/mol
reaction energy: +13.5 ± 0.4 kcal/mol

reactant: CCCOCC(C)OC
product: CCC=O.COC(C)C
barrier: 89.1 ± 2.0 kcal/mol
reaction energy: +2.1 ± 0.4 kcal/mol

reactant: CCCOCC(C)OC
product: C=C.COCC(C)OC
barrier: 89.9 ± 2.0 kcal/mol
reaction energy: +28.7 ± 0.4 kcal/mol


reactant: C=C(C)C=C=C(N)CN
product: C=C(C)/C=C\C1(N)CN1
barrier: 48.5 ± 0.7 kcal/mol
reaction energy: +5.0 ± 0.6 kcal/mol

reactant: C=C(C)C=C=C(N)CN
product: CC1(C)C=C1C(=N)CN
barrier: 54.1 ± 0.6 kcal/mol
reaction energy: +17.5 ± 0.6 kcal/mol

reactant: C=C(C)C=C=C(N)CN
product: C=C(C)/C=C\C(N)=C\N
barrier: 54.4 ± 0.6 kcal/mol
reaction energy: -14.9 ± 0.6 kcal/mol

reactant: C=C(C)C=C=C(N)CN
product: C=C(C)CC#CN.C=N
barrier: 57.1 ± 0.7 kcal/mol
reaction energy: +33.0 ± 0.6 kcal/mol


reactant: C=C1SC1/C(S)=C/C
product: C/C=C(\S)C1CC1=S
barrier: 31.2 ± 0.6 kcal/mol
reaction energy: +10.0 ± 0.6 kcal/mol

reactant: C=C1SC1/C(S)=C/C
product: C/C=C1\SC1C(C)=S
barrier: 39.3 ± 0.6 kcal/mol
reaction energy: -5.8 ± 0.6 kcal/mol

reactant: C=C1SC1/C(S)=C/C
product: CC1CC(=S)C=C1S
barrier: 41.5 ± 2.1 kcal/mol
reaction energy: -34.1 ± 0.6 kcal/mol

reactant: C=C1SC1/C(S)=C/C
product: C=C(S)C1S/C1=C\C
barrier: 44.6 ± 0.6 kcal/mol
reaction energy: 0.0 ± 0.6 kcal/mol

reactant: C=C1SC1/C(S)=C/C
product: C=C/C(S)=C/C(=C)S
barrier: 53.4 ± 0.6 kcal/mol
reaction energy: -6.0 ± 0.6 kcal/mol


reactant: C/C=C(F)/C(Br)=N\CC
product: C/C=N/C(Br)=C(/F)CC
barrier: 38.2 ± 0.7 kcal/mol
reaction energy: -6.8 ± 0.6 kcal/mol

reactant: C/C=C(F)/C(Br)=N\CC
product: C/C=N/[C@@]1(Br)[C@H](C)[C@@H]1F
barrier: 62.5 ± 0.7 kcal/mol
reaction energy: +7.1 ± 0.6 kcal/mol


reactant: C[C@@H]1N2SN(C)[C@@]12C
product: C/N=C(\C)C(C)N=S
barrier: 8.4 ± 0.6 kcal/mol
reaction energy: -17.1 ± 2.1 kcal/mol

reactant: C[C@@H]1N2SN(C)[C@@]12C
product: C=C1C(C)NSN1C
barrier: 56.0 ± 0.6 kcal/mol
reaction energy: -31.5 ± 0.6 kcal/mol


reactant: C/C=C\C/C(S)=C1\CC(C)=N1
product: C/C=C\C/C([S-])=C1\CC(C)=[NH+]1
barrier: 27.1 ± 0.8 kcal/mol
reaction energy: +18.0 ± 0.8 kcal/mol

reactant: C/C=C\C/C(S)=C1\CC(C)=N1
product: C=CCC.CC1=NC(=C=S)C1
barrier: 47.0 ± 0.8 kcal/mol
reaction energy: +33.1 ± 0.8 kcal/mol

reactant: C/C=C\C/C(S)=C1\CC(C)=N1
product: CC1=N[C@@]2(C1)[C@@H](C)[C@H]1C[C@]12S
barrier: 56.9 ± 2.2 kcal/mol
reaction energy: +8.7 ± 0.8 kcal/mol


reactant: C=N[Si@@H]1OCO[C@@H]1O
product: [CH2-]/[NH+]=[SiH]/OCOC=O
barrier: 35.2 ± 0.6 kcal/mol
reaction energy: +27.4 ± 0.6 kcal/mol

reactant: C=N[Si@@H]1OCO[C@@H]1O
product: C=N[SiH](C=O)OCO
barrier: 47.0 ± 0.6 kcal/mol
reaction energy: +1.9 ± 0.6 kcal/mol